Calculated reactions (gas phase, no zero-point energy; closed-shell steps only; machine-learned potential)

C/N=C1\OC2=C[C:1]1(NN)[CH2:2]2>>C/N=C1\OC(=[CH2:2])C=[C:1]1NN
broken C1–C2
barrier 4.1 ± 2.1 kcal/mol

CC1C(=O)[N:2]([NH2:3])[CH2:1]1>>CC1C([O-])=[N:2][NH2+:3][CH2:1]1
broken C1–N2; formed C1–N3
barrier 61.0 ± 2.1 kcal/mol

C[CH:1]1[CH2:2][N:3]([NH2:4])[C:5]1=O>>C/[CH:1]=[CH:2]\[N:3]=[C:5]=O.[NH3:4]
broken C1–C5, C2–H6, N3–N4; formed N4–H6
barrier 72.4 ± 2.1 kcal/mol

CC1C(=O)N([NH2:2])[CH2:1]1>>CC1C(=O)N([NH3+:2])[CH-:1]1
broken C1–H3; formed N2–H3
barrier 78.5 ± 0.5 kcal/mol

C[CH:1]1C[N:2](N)[C:3]1=O>>C[C:1](C[NH:2]N)=[C:3]=O
broken C1–H4, N2–C3; formed N2–H4
barrier 80.7 ± 0.5 kcal/mol

C[CH:1]1C(=[O:4])[N:3](N)[CH2:2]1>>C[C:1](/C(=[N:3]/N)[OH:4])=[CH2:2]
broken C1–H5, C2–N3; formed O4–H5
barrier 84.5 ± 2.1 kcal/mol

C[CH:1]1CN(N)C1=[O:2]>>C[C:1]1=C([OH:2])N(N)C1
broken C1–H3; formed O2–H3
barrier 88.1 ± 0.5 kcal/mol

N#CC/N=C/[CH:1]=C\[CH:2]1[CH2:3][O:4]1>>N#CC/N=C/[CH2:1]/C=[CH:2]\[CH:3]=[O:4]
broken C2–O4, C3–H5; formed C1–H5
barrier 52.8 ± 2.1 kcal/mol